Calculated barriers (gas phase, no zero-point energy; relative to separate molecules; machine-learned potential)

{"reactant": "N#CC1=C(S)C1", "reactions_ev": [{"product": "N#C[C@]12C[C@H]1S2", "barrier": 2.1, "error": 0.02}, {"product": "CC(=C=S)C#N", "barrier": 2.3, "error": 0.02}, {"product": "CC1=C(C#N)S1", "barrier": 2.75, "error": 0.09}]}


{"reactant": "CSP1CC=NCC1=N", "reactions_ev": [{"product": "C=S.NC1=PCC=NC1", "barrier": 1.75, "error": 0.03}, {"product": "C=CN=C.CSP=C=N", "barrier": 2.8, "error": 0.03, "type": "retro-[4+2] cycloaddition"}, {"product": "C/N=C\\CP(C#N)SC", "barrier": 4.1, "error": 0.03}]}


{"reactant": "C[C@H](N)[C@H](C)OCN(C)O", "reactions_ev": [{"product": "CC(N)C(C)OC[NH+](C)[O-]", "barrier": 2.13, "error": 0.03, "type": "[1,2] hydrogen shift"}, {"product": "C/N=C/O[C@@H](C)[C@H](C)N.O", "barrier": 2.86, "error": 0.03, "type": "loss of water"}, {"product": "C=CC(C)N.CN(O)CO", "barrier": 2.95, "error": 0.03}, {"product": "C.CC(C=N)OCN(C)O", "barrier": 4.57, "error": 0.03, "type": "loss of methane"}, {"product": "CC=N.CCOCN(C)O", "barrier": 4.73, "error": 0.03}, {"product": "CN=O.CO[C@@H](C)[C@H](C)N", "barrier": 4.83, "error": 0.03}]}


{"reactant": "C=C1CN=C1P.O=C1CC12BO2", "reactions_ev": [{"product": "C=C1C[N+](C2(B[O-])CC2=O)=C1P", "barrier": 0.38, "error": 0.04}, {"product": "C=C1C=N[C@]1(P)O[C@@H]1C[C@@]12BO2", "barrier": 1.67, "error": 0.04, "type": "addition"}, {"product": "O[C@]1(CC2=CN=C2P)C[C@]12BO2", "barrier": 1.7, "error": 0.04, "type": "addition"}, {"product": "PC1=NC=C1CO[C@H]1C[C@]12BO2", "barrier": 2.41, "error": 0.04, "type": "addition"}]}